Computed activation energies (gas phase, no zero-point energy; relative to separate molecules; machine-learned potential)

{"reactant": "C=C=C1CC1Cl.O=C=C=CCS", "reactions_kcal_mol": [{"product": "C=C[C@]1(C(=O)C#CCS)C[C@H]1Cl", "barrier": 26, "error": 1, "type": "addition"}, {"product": "O=C=C=CCSC/C=C1/CC1Cl", "barrier": 39, "error": 2, "type": "addition"}]}